Addition: 10 computed examples (electronic energies, gas phase; relative to separate molecules; closed-shell steps only)

(barrier, reaction energy; kJ/mol)
N/C=C\Cl.O=C(CP)CCl | NCC(Cl)O/C(=C\Cl)CP | 211 ± 3 | -1 ± 3
CC(Br)C(F)=S.CC1(O)CN1O | C[C@H](Br)[C@](F)(S)ON1C[C@@]1(C)O | 124 ± 4 | -67 ± 4
C/C=C1/CCO1.C=CSC(=S)Br | C=C[C@]1([C@H](C)SC(=S)Br)CCO1 | 141 ± 4 | -117 ± 4
C=C(CC)NS.O=C1C=C[C]S1 | CC/C(CC1(O)C=C[C]S1)=N/S | 99 ± 9 | -75 ± 9
C=C[SiH](C)S.CC1=C(N)NO1 | C[C@H]([Si@@H](C)S)[C@]1(C)ONC1=N | 98 ± 3 | -161 ± 3
C1=NSCC1.COC1C=CO1 | CO[C@H]1OC[C@@H]1N1C=CCS1 | 193 ± 4 | -65 ± 3
CC[Si](C)(S)Br.CCc1cnno1 | CC[C@]1(CC[Si@](C)(S)Br)C=NNO1 | 314 ± 4 | +42 ± 4
CC(C)N[SiH3].CCCC(=O)Cl | CCC[C@](O)(Cl)C[C@@H](C)N[SiH3] | 352 ± 3 | -36 ± 3
C#CC(=C)O.SC1=CC1Br | C#CC(=O)C[C@]1(S)C[C@H]1Br | 82 ± 3 | -196 ± 3
CC(N)/C=C/F.CSOC(C)=O | C=C(OSC)O[C@H](F)C[C@H](C)N | 204 ± 4 | +14 ± 4